Reactions found by calculation (gas phase, electronic energies; reactants and products apart; closed-shell steps only; machine-learned potential)

reactant: CCC#CC1=CC(=[O:1])[CH2:2]C1
product: CCC#CC1=CC([OH:1])=[CH:2]C1
bonds: broken C2–H3; formed O1–H3
reaction energy: 13 ± 1 kcal/mol
barrier: 75 ± 1 kcal/mol

reactant: O=C1CCC(C#[C:2]C[CH3:1])=[CH:3]1
product: O=C1CCC(=C=[C:2]2C[CH2:1]2)[CH2:3]1
bonds: broken C1–H4; formed C1–C2, C3–H4
reaction energy: 27 ± 1 kcal/mol
barrier: 86 ± 1 kcal/mol

reactant: C[O+:2]([SiH2:1]Cl)[B-:3](F)(F)[F:4]
product: C[O:2][B:3](F)F.Cl[SiH2:1][F:4]
bonds: broken Si1–O2, B3–F4; formed Si1–F4
reaction energy: 12 ± 1 kcal/mol
barrier: 17 ± 1 kcal/mol

reactant: F[B-:3](F)([O+:1]([SiH2]Cl)[CH3:2])[F:4]
product: F[B:3](F)[O:1][SiH2]Cl.[CH3:2][F:4]
bonds: broken O1–C2, B3–F4; formed C2–F4
reaction energy: 13 ± 1 kcal/mol
barrier: 60 ± 1 kcal/mol

reactant: F[B-:5](F)([O+:3]([SiH2:1][Cl:2])[CH3:4])[F:6]
product: F[B:5](F)[O:3][SiH2:1][F:6].[Cl:2][CH3:4]
bonds: broken Si1–Cl2, O3–C4, B5–F6; formed Si1–F6, Cl2–C4
reaction energy: -4 ± 1 kcal/mol
barrier: 67 ± 1 kcal/mol

reactant: CC/[CH:1]=N/[CH:2]=O.O[SiH](F)[C:4]#[N:3]
product: CC[C@@H:1](N=[C:2]=O)[C:4]([Si@@H](O)F)=[NH:3]
bonds: broken C2–H5; formed C1–C4, H5–N3
reaction energy: -15 ± 1 kcal/mol
barrier: 37 ± 1 kcal/mol

reactant: CC/C=[N:1]/C=[O:2].N#C[SiH:3](O)F
product: CC[CH-]/[N+:1](=C/[OH:2])[Si:3](O)(F)C#N
bonds: broken Si3–H4; formed N1–Si3, O2–H4
reaction energy: 41 ± 2 kcal/mol
barrier: 47 ± 1 kcal/mol

reactant: N[CH:1]1C(F)=C[C:2]1=S
product: N/[CH:1]=C(\F)C=[C:2]=S
bonds: broken C1–C2
reaction energy: -3 ± 1 kcal/mol
barrier: 21 ± 1 kcal/mol

reactant: N[CH:1]1C(F)=C[C:2]1=S
product: N/[CH:1]=C(/F)C=[C:2]=S
bonds: broken C1–C2
reaction energy: 0 ± 1 kcal/mol
barrier: 32 ± 1 kcal/mol

reactant: N[CH:1]1C(=S)C=[C:2]1F
product: [NH2+]=[C:1]1C([S-])=C[CH:2]1F
bonds: broken C1–H3; formed C2–H3
reaction energy: 6 ± 1 kcal/mol
barrier: 65 ± 1 kcal/mol

reactant: F[C:3]1=[CH:2]C(=S)C1[NH2:1]
product: F[C@@:3]12[C@@H](C(=S)[CH2:2]1)[NH:1]2
bonds: broken N1–H4; formed N1–C3, C2–H4
reaction energy: 15 ± 1 kcal/mol
barrier: 79 ± 1 kcal/mol

reactant: O[C:1]1=N[C@@:2]2(S)C[C@@H]1[NH:3]2
product: O[C@@:1]12N=[C:2](S)C[C@@H]1[NH:3]2
bonds: broken C2–N3; formed C1–N3
reaction energy: -11 ± 1 kcal/mol
barrier: 37 ± 1 kcal/mol

reactant: O[C:1]1=N[C@:2]2(S)N[C@H]1[CH2:3]2
product: O[C@:1]12N=[C:2](S)N[C@H]1[CH2:3]2
bonds: broken C2–C3; formed C1–C3
reaction energy: -13 ± 1 kcal/mol
barrier: 41 ± 2 kcal/mol

reactant: OC1=N[C@@:1]2([SH:2])C[C@@H]1[NH:3]2
product: OC1=N[C:1](=[S:2])CC1[NH2:3]
bonds: broken C1–N3, S2–H4; formed N3–H4
reaction energy: -36 ± 1 kcal/mol
barrier: 42 ± 1 kcal/mol

reactant: OC1=[N:1][C@@]2([SH:2])C[C@@H]1N2
product: OC1=[NH+:1][C@@]2([S-:2])C[C@@H]1N2
bonds: broken S2–H3; formed N1–H3
reaction energy: 25 ± 1 kcal/mol
barrier: 43 ± 1 kcal/mol

reactant: S[C@]12C[C@H](N1)C([OH:1])=[N:2]2
product: S[C@]12C[C@H](N1)C(=[O:1])[NH:2]2
bonds: broken O1–H3; formed N2–H3
reaction energy: -14 ± 1 kcal/mol
barrier: 51 ± 1 kcal/mol

reactant: CC1(C#[N:1])C/C1=N\[OH:2]
product: CC1(C#[NH+:1])C/C1=N\[O-:2]
bonds: broken O2–H3; formed N1–H3
reaction energy: 65 ± 1 kcal/mol
barrier: 72 ± 1 kcal/mol

reactant: C[C@@H](N)C[C@:1](CS)([NH2:2])[OH:3]
product: CC(N)C[C:1](CS)=[O:3].[NH3:2]
bonds: broken C1–N2, O3–H4; formed N2–H4
reaction energy: 9 ± 1 kcal/mol
barrier: 36 ± 1 kcal/mol

reactant: C[C@@H](N)C[C@@:1](N)(C[SH:3])[OH:2]
product: C[C@@H](N)C[C@@:1]1(N)C[S:3]1.[OH2:2]
bonds: broken C1–O2, S3–H4; formed C1–S3, O2–H4
reaction energy: 15 ± 1 kcal/mol
barrier: 39 ± 1 kcal/mol

reactant: C[C@@H](N)C[C@:1](CS)([NH2:2])[OH:3]
product: CC(N)C[C:1](CS)=[NH:2].[OH2:3]
bonds: broken C1–O3, N2–H4; formed O3–H4
reaction energy: 13 ± 1 kcal/mol
barrier: 62 ± 1 kcal/mol

reactant: C[C@@H](N)C[C@:1](N)(O)[CH2:2][SH:3]
product: C[C@@H](N)C[C@H:1](N)O.[CH2:2]=[S:3]
bonds: broken C1–C2, S3–H4; formed C1–H4
reaction energy: 28 ± 1 kcal/mol
barrier: 81 ± 1 kcal/mol

reactant: CC[C@@]1(C)CN[O:1][C@@H:2]1[CH3:3]
product: CCC(C)(CN[OH:1])[CH:2]=[CH2:3]
bonds: broken O1–C2, C3–H4; formed O1–H4
reaction energy: 14 ± 1 kcal/mol
barrier: 70 ± 1 kcal/mol

reactant: C[C@@H]1[C@@](C)(C[CH3:1])C[NH:2][O:3]1
product: C[C@@H]1[C@](C)(C[NH2:2])C[CH2:1][O:3]1
bonds: broken C1–H4, N2–O3; formed C1–O3, N2–H4
reaction energy: -30 ± 1 kcal/mol
barrier: 72 ± 2 kcal/mol

reactant: CC[C@:1]1(C)[C@@H](C)O[NH:3][CH2:2]1
product: CC[C@H:1](C)[C@@H](C)O[N:3]=[CH2:2]
bonds: broken C1–C2, N3–H4; formed C1–H4
reaction energy: 6 ± 1 kcal/mol
barrier: 85 ± 2 kcal/mol